Calculated start, saddle point and product (gas phase, electronic energies; from a machine-learned potential, ±0.7 kcal/mol)

CC#[O+].COCCC(=O)F → CC(=O)F.COCCC#[O+] (halogen transfer)

Start (Å)
C -0.201 0.985 0.685
C 0.135 -0.456 0.745
O -0.086 -1.314 -0.061
F 0.764 -0.803 1.878
C -0.888 1.377 -0.622
O -1.349 2.695 -0.566
C -0.340 3.660 -0.803
H 0.719 1.543 0.861
H -0.855 1.201 1.534
H -0.204 1.232 -1.466
H -1.758 0.743 -0.781
H 0.142 3.487 -1.767
H 0.419 3.661 -0.016
H -0.830 4.628 -0.814
C 1.297 -3.786 0.244
C -0.123 -3.736 0.024
O -1.218 -3.851 -0.152
H 1.510 -3.244 1.166
H 1.581 -4.837 0.312
H 1.776 -3.293 -0.602

Saddle point (Å), 12 kcal/mol above the start
C -0.484 0.613 -0.169
C -0.187 -0.771 -0.531
O -0.246 -1.580 -1.329
F 0.571 -1.375 0.923
C -1.166 1.331 -1.357
O -1.542 2.608 -0.966
C -0.507 3.575 -1.086
H 0.452 1.081 0.134
H -1.140 0.591 0.702
H -0.491 1.346 -2.219
H -2.069 0.789 -1.631
H -0.134 3.610 -2.111
H 0.323 3.369 -0.405
H -0.946 4.531 -0.826
C 1.820 -3.298 1.883
C 0.435 -3.061 1.492
O -0.630 -3.429 1.388
H 2.105 -2.552 2.621
H 1.880 -4.304 2.287
H 2.448 -3.186 1.002

Product (Å), -3 kcal/mol from the start
C -0.922 -0.029 -0.525
C -0.754 -1.357 -1.034
O -0.740 -2.342 -1.561
F 2.113 -0.397 0.981
C -1.821 0.835 -1.479
O -2.080 2.035 -0.850
C -1.029 2.992 -0.964
H 0.081 0.383 -0.397
H -1.389 -0.131 0.458
H -1.314 0.961 -2.439
H -2.770 0.326 -1.631
H -0.792 3.177 -2.012
H -0.131 2.668 -0.434
H -1.397 3.902 -0.503
C 2.590 -2.260 2.328
C 1.694 -1.623 1.338
O 0.695 -2.045 0.839
H 2.705 -1.599 3.184
H 2.186 -3.219 2.628
H 3.572 -2.386 1.876

Bond lengths, start to saddle to product (Å; atoms in order): C2–F4 1.34, 1.75, 3.63; F4–C16 3.58, 1.78, 1.34